Easiest calculated reactions found for C#CC(C)=C=O, by partner (gas phase, no zero-point energy; relative to separate molecules; ±0.5 kcal/mol)

barrier and reaction energy in kcal/mol
formic acid → CC1=C=CC(O)OC1=O   31   -2
imidazole → CC1=C=C[C@@H]2NC=N[C@@H]2C1=O   35   -4
pyrrole → C=C=C(C)C(=O)c1ccc[nH]1   37   -40
hydrogen chloride → C=C=C(C)C(=O)Cl   21   -31
hydrogen bromide → C=C=C(C)C(=O)Br   14   -33
2-methoxybutadiene → C#CC1(C)CC=C(OC)CC1=O   19   -47
1-methoxybutadiene → COC1C=CCC(C(C)=C=O)=C1   24   -57
methyl azide → CC(=C=O)c1cn(C)nn1   17   -70
methanol → C=C=C(C)C(=O)OC   24   -44